Lowest calculated barriers found (gas phase, no zero-point energy; relative to the pair in contact; products in contact; ±0.5 kcal/mol)

COS(C)(=O)=O.[Cl-]
* CCl.CS(=O)(=O)[O-], activation energy 10.9 kcal/mol, ΔE = -13.2 kcal/mol
* CCl.COS(=O)[O-], activation energy 28.7 kcal/mol, ΔE = 11.3 kcal/mol
* C=O.CS(=O)[O-].Cl, activation energy 60.3 kcal/mol, ΔE = 23.2 kcal/mol
* COCl.CS(=O)[O-], activation energy 73.5 kcal/mol, ΔE = 65.1 kcal/mol

---

CS(=O)(=O)OCC=O.[O-]O
* C=S(=O)([O-])OCC=O.OO, activation energy 5.7 kcal/mol, ΔE = 2.8 kcal/mol